Calculated reactions, lowest barriers found (gas phase, electronic energies; products apart)

Reactant: C/N=C(\C)C(S)SC(C)=O
Product: CC1=C(S)SC(C)(O)N1C
Barrier: 39.9 ± 0.7 kcal/mol
Reaction energy: -1.2 ± 0.7 kcal/mol

Reactant: C/N=C(\C)C(S)SC(C)=O
Product: C=C1O[C@@](C)(NC)[C@@H](S)S1
Barrier: 40.9 ± 0.7 kcal/mol
Reaction energy: +8.3 ± 0.8 kcal/mol

Reactant: C/N=C(\C)C(S)SC(C)=O
Product: C=C1[C@@H](S)S[C@](C)(O)N1C
Barrier: 48.4 ± 0.8 kcal/mol
Reaction energy: +3.4 ± 0.7 kcal/mol

Reactant: C/N=C(\C)C(S)SC(C)=O
Product: CN/C(C)=C(/S)SC(C)=O
Barrier: 53.7 ± 0.7 kcal/mol
Reaction energy: -0.7 ± 0.7 kcal/mol

Reactant: C/N=C(\C)C(S)SC(C)=O
Product: C/N=C(\C)C=S.CC(=O)S
Barrier: 55.7 ± 0.7 kcal/mol
Reaction energy: +20.7 ± 0.7 kcal/mol

Reactant: C/N=C(\C)C(S)SC(C)=O
Product: C=N[C@@]1(C)O[C@H](C)S[C@H]1S
Barrier: 63.5 ± 0.8 kcal/mol
Reaction energy: +7.3 ± 0.7 kcal/mol

Reactant: C/N=C(\C)C(S)SC(C)=O
Product: C=C(O)SC(S)/C(C)=N/C
Barrier: 70.8 ± 0.7 kcal/mol
Reaction energy: +18.0 ± 0.7 kcal/mol

Reactant: C/C(O)=C(\O)CO
Product: C=C(O)C(C)=O.O
Barrier: 33.1 ± 0.3 kcal/mol
Reaction energy: -7.7 ± 0.3 kcal/mol

Reactant: C/C(O)=C(\O)CO
Product: CC(O)C(=O)CO
Barrier: 64.0 ± 0.3 kcal/mol
Reaction energy: -11.8 ± 0.3 kcal/mol

Reactant: C/C(O)=C(\O)CO
Product: C=C(O)C(=C)O.O
Barrier: 76.1 ± 0.3 kcal/mol
Reaction energy: +8.0 ± 0.3 kcal/mol

Reactant: C/C(O)=C(\O)CO
Product: C/C(O)=C(\O)C=O.[H][H]
Barrier: 84.8 ± 0.3 kcal/mol
Reaction energy: +16.6 ± 0.3 kcal/mol

Reactant: C/C(O)=C(\O)CO
Product: C.O=C=C(O)CO
Barrier: 91.6 ± 0.3 kcal/mol
Reaction energy: +25.9 ± 0.3 kcal/mol

Reactant: C#CC1(SCC)CC(C)=N1
Product: C#C/C(=N\C(=C)C)SCC
Barrier: 33.1 ± 0.7 kcal/mol
Reaction energy: -6.5 ± 0.7 kcal/mol

Reactant: C#CC1(SCC)CC(C)=N1
Product: C#CC(=C)SCC.CC#N
Barrier: 36.9 ± 2.1 kcal/mol
Reaction energy: -3.1 ± 0.7 kcal/mol

Reactant: C#CC1(SCC)CC(C)=N1
Product: C=C1CC2(SCC)C(=C)N12
Barrier: 64.5 ± 0.7 kcal/mol
Reaction energy: +13.6 ± 0.7 kcal/mol

Reactant: C#CC1(SCC)CC(C)=N1
Product: C#CC1(S)CC(C)=N1.C=C
Barrier: 75.5 ± 0.7 kcal/mol
Reaction energy: +27.4 ± 0.7 kcal/mol

Reactant: C#CC1(SCC)CC(C)=N1
Product: C#CC1(SCC)CC(=C)N1
Barrier: 76.4 ± 0.7 kcal/mol
Reaction energy: +6.4 ± 0.7 kcal/mol